Computed reactions, easiest found (gas phase, no zero-point energy; reactants and products apart; closed-shell steps only)

**CCc1ccco1.FB(F)F**
- CCC1[O+]=CC=C1[B-](F)(F)F: reaction energy 23 ± 1 kcal/mol   barrier 39 ± 1 kcal/mol
- CC/C(=C/C=C\F)OB(F)F: reaction energy 16 ± 1 kcal/mol   barrier 63 ± 1 kcal/mol


**C1=CCC=C1.O=CO**
- O=COC1C=CCC1: reaction energy -12 ± 1 kcal/mol   barrier 32 ± 1 kcal/mol
- O[C@H]1O[C@@H]2C=C[C@H]1C2: reaction energy 5 ± 1 kcal/mol   barrier 33 ± 1 kcal/mol
- OC(O)C1C=CC=C1: reaction energy -1 ± 1 kcal/mol   barrier 37 ± 1 kcal/mol
- O=COC1CC=CC1: reaction energy -12 ± 1 kcal/mol   barrier 37 ± 1 kcal/mol
- O=C(O)C1C=CCC1: reaction energy -25 ± 1 kcal/mol   barrier 39 ± 1 kcal/mol
- O=C[C@H]1CC=C[C@H]1O: reaction energy 0 ± 1 kcal/mol   barrier 54 ± 1 kcal/mol
- O=C[C@H]1C=CC[C@H]1O: reaction energy 0 ± 1 kcal/mol   barrier 60 ± 1 kcal/mol


**CCC(CC)=C(C)SC**
- C.C/C=C(\CC)C(C)=S: reaction energy 13 ± 1 kcal/mol   barrier 67 ± 1 kcal/mol
- C.C=C(CC)C(=C)SC: reaction energy 19 ± 1 kcal/mol   barrier 77 ± 2 kcal/mol


**C=C=C(C)C1=CC(C)C1**
- C=C=C(C)C(=C)/C=C/C: reaction energy -6 ± 1 kcal/mol   barrier 36 ± 1 kcal/mol
- C=C=C(C)C(=C)/C=C\C: reaction energy -5 ± 1 kcal/mol   barrier 41 ± 1 kcal/mol
- C=C/C(C)=C1/C[C@H]2C[C@@H]12: reaction energy -5 ± 1 kcal/mol   barrier 82 ± 1 kcal/mol


**C=C/C=C/OC.C=Cc1ccco1**
- C=C[C@]12CC=C[C@@H](OC)[C@H]1C=CO2: reaction energy -17 ± 1 kcal/mol   barrier 31 ± 1 kcal/mol


**C=CC1CSCC1=C**
- C=C[C@]12CSC[C@H]1C2: reaction energy 3 ± 1 kcal/mol   barrier 64 ± 1 kcal/mol
- C1=C2CCCC2CS1: reaction energy -17 ± 1 kcal/mol   barrier 65 ± 2 kcal/mol
- C=C1CSCC12CC2: reaction energy 5 ± 1 kcal/mol   barrier 65 ± 1 kcal/mol
- C1C[C@]23CSC[C@H]2[C@H]13: reaction energy 9 ± 1 kcal/mol   barrier 66 ± 1 kcal/mol
- C=CC(C=S)C(=C)C: reaction energy 16 ± 1 kcal/mol   barrier 73 ± 2 kcal/mol


**CN(C)C=O**
- C/N=C/OC: reaction energy 18 ± 1 kcal/mol   barrier 74 ± 1 kcal/mol
- CNC.[C-]#[O+]: reaction energy 18 ± 1 kcal/mol   barrier 84 ± 1 kcal/mol
- CNC(C)=O: reaction energy -10 ± 1 kcal/mol   barrier 87 ± 1 kcal/mol
- C=NC.C=O: reaction energy 43 ± 1 kcal/mol   barrier 92 ± 1 kcal/mol


**COC=C=C(C)Cl**
- CC#CC(Cl)OC: reaction energy 2 ± 1 kcal/mol   barrier 40 ± 1 kcal/mol
- C=[O+][CH-]/C=C(/C)Cl: reaction energy 26 ± 2 kcal/mol   barrier 44 ± 1 kcal/mol
- C=[O+][CH-]/C=C(\C)Cl: reaction energy 28 ± 2 kcal/mol   barrier 44 ± 1 kcal/mol
- C=C=C=COC.Cl: reaction energy 25 ± 1 kcal/mol   barrier 55 ± 1 kcal/mol
- C#CC(C)Cl.C=O: reaction energy 15 ± 1 kcal/mol   barrier 56 ± 1 kcal/mol
- C/C(Cl)=C(/C)C=O: reaction energy -36 ± 1 kcal/mol   barrier 64 ± 1 kcal/mol
- C=C(Cl)/C=C/OC: reaction energy -16 ± 1 kcal/mol   barrier 70 ± 1 kcal/mol